Easiest reactions found, calculated (gas phase, no zero-point energy; products apart; ±0.03 eV)

From CCC(C)(O)OC(=S)CF
* CCC(C)=O.O=C(S)CF, activation energy 0.65 eV   ΔE 0.23 eV
* CCC(C)=O.OC(=S)CF, activation energy 2.43 eV   ΔE 0.37 eV
* CCC(C)(O)O/C(S)=C\F, activation energy 2.63 eV   ΔE 0.66 eV